Isomers by computed energy, kJ/mol (electronic energies, gas phase; best shapes found; machine-learned potential, ±1.9 kJ/mol)

CC/C=C/CC=C=S  0
CC[C@H]1C[C@@H]1C=C=S  22
C#CSC(C=C)CC  63

---

CCC(=N)N(O)CC  0
C/C=C(/N)N(O)CC  47
C/C=C(\N)[NH+]([O-])CC  114

---

O=C1OC(F)(C#CBr)S1  0
O=C(F)OC(=S)C#CBr  0
O=C1OC(=C=C(F)Br)S1  1

---

C=NC(=O)S  0
C=C(S)N=O  214
SC12CN1O2  328

---

CC(=O)[C@H](C)C1=C[C@@H](C)CC1  0
C/C=C\[C@]1(CC)CC(=O)[C@@H]1C  94
CC=C=C(CC)C(C)C(C)=O  114
C/C=C(/C)OC(C)C#CCC  205

---

O=C(Cl)SC=S  0
O=C(C=S)SCl  45
S=COC(=S)Cl  78
Cl[C@]12OS[C@H]1S2  197